Calculated reactions, lowest barriers found (gas phase, electronic energies; reactants and products apart; closed-shell steps only)

reaction, barrier, reaction energy (kJ/mol)
c1ccc(C2CCO2)cc1>>C=Cc1ccccc1.C=O  233 ± 9  39 ± 2
c1ccc(C2CCO2)cc1>>C=C.O=Cc1ccccc1  257 ± 2  14 ± 2
c1ccc(C2CCO2)cc1>>C1=CC2C=CC1=COCC2  358 ± 9  195 ± 2
c1ccc(C2CCO2)cc1>>OC/C=C/c1ccccc1  374 ± 2  -45 ± 2
C=CCC(O)OC>>C=CC.COC=O  186 ± 1  7 ± 1
C=CCC(O)OC>>C=CCC=O.CO  196 ± 1  70 ± 1
C=CCC(O)OC>>C=C/C=C/OC.O  283 ± 1  61 ± 1
C=CCC(O)OC>>CO[C@H]1C[C@H](C)O1  290 ± 1  27 ± 1
C=CCC(O)OC>>COC1CCCO1  320 ± 1  -35 ± 1
CC(C)=C(F)OB(N)O>>CC(C)/C(F)=[O+]\[B-](=N)O  230 ± 3  209 ± 3
CC(C)=C(F)OB(N)O>>CC1=C(F)O[B-]([NH3+])(O)C1  288 ± 3  90 ± 3
CC(C)=C(F)OB(N)O>>C=C(C)C(=O)F.NBO  293 ± 3  141 ± 3
COCC(O)(CF)OC>>CO.COCC(=O)CF  199 ± 3  66 ± 3
COCC(O)(CF)OC>>CO/C=C(\CF)OC.O  299 ± 3  92 ± 3
COCC(O)(CF)OC>>CO.CO/C=C(/O)CF  313 ± 3  107 ± 3
COCC(O)(CF)OC>>COC/C(=C\F)OC.O  327 ± 3  98 ± 3
COCC(O)(CF)OC>>COC.COC(=O)CF  355 ± 3  14 ± 3
CN(CF)SN.CP(C)N>>C.CP(N)CN(CF)SN  404 ± 3  -4 ± 3
CCCC1(C)CNCO1>>C=NCC(C)(O)CCC  253 ± 3  28 ± 3
CCCC1(C)CNCO1>>C=C(CCC)CNCO  279 ± 3  51 ± 3
CCCC1(C)CNCO1>>CCC/C(C)=C\NCO  353 ± 3  30 ± 3
CCCC1(C)CNCO1>>CCCC(C)CNC=O  369 ± 9  -63 ± 3
CCCC1(C)CNCO1>>C=NC.CCCC(C)=O  442 ± 3  82 ± 3
C/C=C/C/N=C(\P)CF>>CCC1CN=C(CF)P1  182 ± 3  -103 ± 3
C/C=C/C/N=C(\P)CF>>CC1CCN=C(CF)P1  199 ± 3  -101 ± 3
C/C=C/C/N=C(\P)CF>>C/C=C/CN/C(P)=C/F  264 ± 3  18 ± 3
SC#CC1=CCC=C1>>SC#CC1=CC=CC1  117 ± 2  -6 ± 2
SC#CC1=CCC=C1>>S=C=CC1=CCC=C1  176 ± 2  -58 ± 2
COCC(O)(CC(C)C)OC>>CO.COCC(=O)CC(C)C  191 ± 2  50 ± 2
COCC(O)(CC(C)C)OC>>CC(C)C.COCC(=O)OC  361 ± 2  -6 ± 2
C/C=C1\CB1C.CCOC=S>>CCOCSC(C)C1=CB1C  94 ± 3  -109 ± 3
C/C=C1\CB1C.CCOC=S>>C=CC1(SCOCC)CB1C  158 ± 3  -52 ± 3
C=C1CC12OC2=S>>C=C1CC12SC2=O  58 ± 2  -89 ± 2
C=C1CC12OC2=S>>C=C1CC(=S)C1=O  107 ± 2  -179 ± 2
O=S(=O)(Cl)COc1ccccc1>>O=S(O)(Cl)=COc1ccccc1  300 ± 4  195 ± 4
O=S(=O)(Cl)COc1ccccc1>>O=S(=O)(Cl)COC1=CC=C=CC1  482 ± 4  321 ± 4